Computed reactions, easiest found (gas phase, no zero-point energy; products apart; machine-learned potential)

{"reactant": "CNC1=C=C2CC2CC1", "reactions_kj_mol": [{"product": "C=CCC#CC(=C)NC", "barrier": 96, "reaction_energy": -105, "error": 3}]}
{"reactant": "CO[C@@H]1S[C@H]2C[C@H](F)[C@H]21", "reactions_kj_mol": [{"product": "CO/C=C/C(F)CC=S", "barrier": 188, "reaction_energy": -11, "error": 3}, {"product": "CO[C@H](S)[C@H]1C=C[C@@H]1F", "barrier": 263, "reaction_energy": 34, "error": 9}, {"product": "COC=S.FC1C=CC1", "barrier": 276, "reaction_energy": 82, "error": 3, "type": "retro-[2+2] cycloaddition"}, {"product": "CO[C@@H]1S[C@@H]2C[C@H]1[C@H]2F", "barrier": 346, "reaction_energy": -33, "error": 3}]}